Addition: 25 computed examples (gas phase, no zero-point energy; relative to separate molecules; closed-shell steps only)

(reaction energy, barrier; kJ/mol)
C=CCCN=C=O.C=CN(C)C>>CC(C/C=C/CN=C=O)N(C)C  -75 ± 4  158 ± 4
C=COC.N#CCN=C=O>>COC(C)N=C=CN=C=O  6 ± 3  149 ± 3
C=P.NCN=C=O>>CPC(=O)/N=C/N  -127 ± 2  113 ± 2
C=CC=C.O=C=NCCCl>>C=CC(C)C(=O)/N=C\CCl  -38 ± 3  166 ± 3
CN.N#CCN=C=O>>N#CCNC(=O)CN  -104 ± 2  345 ± 2
O=C=NCO.P>>OC/N=C/OP  -21 ± 2  274 ± 2
CC(=O)CCN=C=O.NO>>CC(O)(CCN=C=O)ON  -46 ± 3  149 ± 3
CCO.NC(=O)CN=C=O>>CCOC(N)(O)CN=C=O  3 ± 3  161 ± 3
O=C=NCC(F)(F)F.[SiH4]>>O=CN([SiH3])CC(F)(F)F  -141 ± 3  131 ± 3
CCCN=C=O.P>>CCCN(P)C=O  -73 ± 2  230 ± 2
C=P.O=C=NCc1ccc(F)cc1>>C=PN(C=O)Cc1ccc(F)cc1  -110 ± 4  158 ± 4
C#CCN=C=O.C=COC>>C#C/C=N/C(=O)C(C)OC  -48 ± 3  170 ± 3
C=COC.O=C=NCC(F)(F)F>>COCCC(=O)/N=C\C(F)(F)F  -13 ± 4  159 ± 4
Cl.O=C=NCBr>>O=C(Cl)NCBr  -68 ± 2  100 ± 2
C=C(C)CN=C=O.F>>CC(CF)CN=C=O  -50 ± 2  220 ± 2
CC(C)CN=C=O.CS>>CC(C)CNC(=O)CS  -78 ± 3  293 ± 3
C#N.NC(=O)CN=C=O>>N=COC(=N)CN=C=O  35 ± 3  125 ± 3
CC(=O)CN=C=O.CP(C)C>>CP(C)CC(C)(O)CN=C=O  -44 ± 3  336 ± 3
C=CC=C.O=C=NCC1CCC1>>C=C=CCN(C=O)CC1CCC1  18 ± 4  292 ± 4
N.O=C=NCOC(F)(F)F>>N/C(O)=N\COC(F)(F)F  -46 ± 3  151 ± 3
C=[N+]=[N-].O=C=NCc1ccc(Cl)cc1>>C#[N+][N-][C@@H]1C=C(Cl)C=C[C@H]1CN=C=O  154 ± 4  246 ± 4
CN=C=O.[N-]=[N+]=N>>C/N=C(/O)N=[N+]=[N-]  -15 ± 2  154 ± 2
CC#CCN=C=O.FB(F)F>>CC#C/C=N/C=[O+]/[B-](F)(F)F  24 ± 3  317 ± 3
CC(=O)OCN=C=O.Cl>>CC(=O)OCNC(=O)Cl  -72 ± 3  91 ± 3
O=C=NCC1CCC1.P>>O/C(P)=N/CC1CCC1  -13 ± 3  220 ± 3